Calculated relative energies of isomers, kJ/mol (gas phase, electronic energies; best shapes found; from a machine-learned potential, ±1.3 kJ/mol)

CC(C)=CCC(=O)O  0
C/C=C(/C)CC(=O)O  1
C=C(C)CCC(=O)O  1
CC1=CCC(O)(O)C1  31

---

C=C(C)C(C=O)OC  0
C=C(C)/C=C/OOC  248
COOC1C=C(C)C1  286